Calculated start, saddle point and product (gas phase, electronic energies; ±1.8 kJ/mol)

CC[SiH2]C1=CCO1 → C=CC(=O)[SiH2]CC (ring opening)

17
reactant, positions in Å
C 1.567 0.433 1.585
C 0.535 1.490 1.183
Si 0.014 1.351 -0.603
C -0.697 -0.347 -0.897
C -0.523 -1.425 -1.683
C -1.631 -2.094 -0.921
O -1.741 -0.874 -0.115
H 1.850 0.532 2.631
H 1.172 -0.572 1.439
H 2.474 0.519 0.986
H -0.360 1.399 1.801
H 0.927 2.495 1.355
H 1.166 1.479 -1.518
H -0.999 2.372 -0.941
H 0.124 -1.693 -2.498
H -2.562 -2.281 -1.453
H -1.361 -2.940 -0.292

17
transition state, 121 kJ/mol above the reactant
C 1.623 0.627 1.648
C 0.537 1.595 1.168
Si -0.014 1.239 -0.577
C -0.667 -0.520 -0.677
C -0.511 -1.552 -1.572
C -1.675 -2.309 -1.221
O -1.569 -0.938 0.193
H 1.930 0.850 2.669
H 1.265 -0.402 1.625
H 2.509 0.683 1.016
H -0.341 1.527 1.814
H 0.889 2.627 1.227
H 1.121 1.337 -1.521
H -1.095 2.149 -1.006
H 0.281 -1.812 -2.254
H -2.653 -1.865 -1.342
H -1.675 -3.393 -1.126

17
product, -86 kJ/mol relative to the reactant
C 1.391 0.787 1.999
C 0.530 1.713 1.136
Si 0.262 1.057 -0.583
C -0.719 -0.589 -0.479
C -0.877 -1.445 -1.690
C -1.601 -2.567 -1.659
O -1.222 -0.909 0.590
H 1.549 1.210 2.990
H 0.908 -0.182 2.123
H 2.369 0.622 1.550
H -0.450 1.854 1.597
H 0.985 2.703 1.062
H 1.545 0.781 -1.271
H -0.521 1.980 -1.434
H -0.385 -1.121 -2.598
H -2.083 -2.869 -0.739
H -1.723 -3.187 -2.534

Changing bonds at start, saddle and product (Å; atoms numbered as listed): C6–O7 1.47, 1.97, 2.82


CC(=O)CC(O)CC=O → CC1=C[C@@H](O)C[C@H](O)O1

19
reactant, positions in Å
C -0.471 -0.318 -0.875
O -1.707 -0.570 -0.207
C -0.325 1.165 -1.181
C 0.871 1.510 -2.020
O 1.612 0.698 -2.521
C 0.619 -0.865 0.040
C 0.587 -0.202 1.403
C -0.004 -0.992 2.535
O 1.014 0.925 1.552
H -0.429 -0.879 -1.811
H -2.428 -0.319 -0.787
H -0.281 1.751 -0.261
H -1.206 1.518 -1.732
H 1.041 2.590 -2.174
H 1.587 -0.676 -0.421
H 0.472 -1.940 0.136
H 0.587 -1.895 2.694
H -1.010 -1.306 2.258
H -0.023 -0.396 3.442

19
transition state, 158 kJ/mol above the reactant
C -0.933 -0.406 -0.979
O -2.187 -0.620 -0.331
C -0.660 1.095 -1.210
C 0.779 1.374 -0.848
O 1.653 0.562 -1.339
C 0.142 -1.008 -0.095
C 0.547 -0.219 1.002
C 0.974 -0.797 2.309
O 0.670 1.043 0.850
H -0.928 -0.937 -1.933
H -2.884 -0.319 -0.921
H -1.328 1.685 -0.587
H -0.813 1.366 -2.255
H 1.084 2.412 -0.742
H 1.148 -0.531 -0.848
H 0.063 -2.073 0.076
H 1.378 -1.797 2.171
H 0.097 -0.879 2.952
H 1.705 -0.154 2.791

19
product, 9 kJ/mol relative to the reactant
C -0.896 -0.523 -0.992
O -2.246 -0.976 -1.016
C -0.804 0.995 -0.973
C 0.582 1.433 -0.540
O 1.587 1.025 -1.425
C -0.267 -1.060 0.252
C 0.513 -0.317 1.046
C 1.122 -0.775 2.324
O 0.860 0.980 0.777
H -0.382 -0.918 -1.878
H -2.632 -0.716 -1.855
H -1.531 1.370 -0.253
H -1.023 1.421 -1.953
H 0.660 2.515 -0.487
H 1.609 0.064 -1.438
H -0.481 -2.081 0.530
H 0.818 -1.793 2.550
H 0.809 -0.120 3.136
H 2.209 -0.726 2.262

Bond lengths, start to saddle to product (Å; atoms in order): C6–H15 1.09, 1.34, 2.76; C4–O9 3.62, 1.73, 1.42; O5–H15 2.51, 1.30, 0.96